Easiest reactions found, calculated (electronic energies, gas phase; reactants and products apart; closed-shell steps only)

N[C@@H](C=O)C[C@@]1(CCl)CN1
* N=C[C@@H](CCl)C[C@@H](N)C=O, barrier 63 ± 2 kcal/mol   reaction energy -13 ± 1 kcal/mol
* N[C@@H](C=O)C[C@@]1([CH-]Cl)C[NH2+]1, barrier 65 ± 1 kcal/mol   reaction energy 59 ± 1 kcal/mol  ([1,3] hydrogen shift)
* O[C@H]1N[C@@H]1C[C@@]1(CCl)CN1, barrier 71 ± 1 kcal/mol   reaction energy 18 ± 1 kcal/mol
* N/C(=C/O)CC1(CCl)CN1, barrier 75 ± 1 kcal/mol   reaction energy 6 ± 1 kcal/mol  ([1,3] hydrogen shift)

CC(=O)ONCO
* CC(=O)O.NC=O, barrier 41 ± 1 kcal/mol   reaction energy -45 ± 1 kcal/mol  (loss of acetic acid)
* CC1(O)OCNO1, barrier 45 ± 1 kcal/mol   reaction energy 7 ± 1 kcal/mol
* CC(=O)O.N=CO, barrier 46 ± 1 kcal/mol   reaction energy -34 ± 1 kcal/mol  (loss of acetic acid)
* C=O.CC(=O)ON, barrier 50 ± 1 kcal/mol   reaction energy 20 ± 1 kcal/mol  (loss of formaldehyde)
* C=NOC(C)=O.O, barrier 56 ± 1 kcal/mol   reaction energy 10 ± 1 kcal/mol  (loss of water)

CCN(C)/C(BO)=C/CS
* CCN(C)[C@@H](BO)[C@@H]1CS1, barrier 59 ± 1 kcal/mol   reaction energy 5 ± 1 kcal/mol
* C/N=C(\BO)CCS.C=C, barrier 60 ± 1 kcal/mol   reaction energy 23 ± 1 kcal/mol  (loss of ethylene)
* C/N=C(/BO)CCS.C=C, barrier 64 ± 1 kcal/mol   reaction energy 19 ± 1 kcal/mol  (loss of ethylene)

C/C=N/SC(C)=O
* CC#N.CC(O)=S, barrier 47 ± 1 kcal/mol   reaction energy -4 ± 1 kcal/mol
* C=CNSC(C)=O, barrier 66 ± 1 kcal/mol   reaction energy 5 ± 1 kcal/mol  ([1,3] hydrogen shift)
* C=C(O)S/N=C/C, barrier 70 ± 1 kcal/mol   reaction energy 16 ± 1 kcal/mol  ([1,3] hydrogen shift)
* C=C=O.CCN=S, barrier 76 ± 1 kcal/mol   reaction energy 52 ± 2 kcal/mol  (loss of ketene)

CN[C@@]1(F)OCC[C@@H]1S
* C/N=C(\F)C(S)CCO, barrier 61 ± 1 kcal/mol   reaction energy 11 ± 1 kcal/mol
* CNC(=O)C(S)CCF, barrier 65 ± 1 kcal/mol   reaction energy -9 ± 1 kcal/mol
* C/N=C(/F)C(S)CCO, barrier 66 ± 1 kcal/mol   reaction energy 15 ± 1 kcal/mol
* CNCCC(S)C(=O)F, barrier 74 ± 1 kcal/mol   reaction energy -2 ± 1 kcal/mol
* CCOC(F)(C=S)NC, barrier 85 ± 1 kcal/mol   reaction energy 20 ± 1 kcal/mol
* C=C[C@H](S)[C@@](O)(F)NC, barrier 90 ± 1 kcal/mol   reaction energy 8 ± 1 kcal/mol

C[C@@H]1CC[C@@H](O)O[C@]1(C)F
* C[C@H](CCC=O)[C@](C)(O)F, barrier 49 ± 1 kcal/mol   reaction energy 11 ± 1 kcal/mol
* CC[C@@H](C)[C@@](C)(F)OC=O, barrier 88 ± 1 kcal/mol   reaction energy 5 ± 1 kcal/mol
* C[C@H](CCC(=O)O)[C@@H](C)F, barrier 94 ± 2 kcal/mol   reaction energy -6 ± 1 kcal/mol

C#CCNOC(C)=O
* C#CC=N.CC(=O)O, barrier 41 ± 1 kcal/mol   reaction energy -25 ± 1 kcal/mol  (loss of acetic acid)
* CC1OC=C=CNO1, barrier 78 ± 1 kcal/mol   reaction energy 29 ± 1 kcal/mol

CC1=CC(O)=CCO1
* C=C/C(O)=C\C(C)=O, barrier 19 ± 1 kcal/mol   reaction energy -2 ± 1 kcal/mol  (ring opening)
* CC1C=C(O)C=CO1, barrier 49 ± 1 kcal/mol   reaction energy 1 ± 1 kcal/mol  ([1,5] hydrogen shift)
* CC1=CC(=O)CCO1, barrier 50 ± 1 kcal/mol   reaction energy -16 ± 1 kcal/mol  ([1,3] hydrogen shift)
* C[C@@]12C[C@]1(O)C=CO2, barrier 57 ± 1 kcal/mol   reaction energy 15 ± 1 kcal/mol
* C=C1C=C(O)CCO1, barrier 71 ± 1 kcal/mol   reaction energy -1 ± 1 kcal/mol  ([1,5] hydrogen shift)

B1C=C=CN=C1.C[C@@]1(O)O[C@H]1Cl
* C#CC/N=C\BC[C@@]1(O)O[C@H]1Cl, barrier 46 ± 1 kcal/mol   reaction energy -22 ± 1 kcal/mol
* C[C@@]1(O)O[C@]1(Cl)C1=CBCN=C1, barrier 56 ± 1 kcal/mol   reaction energy -62 ± 1 kcal/mol  (addition)

CC1(N)SCS1.CCS/N=C/O
* CCSNC(O)NC1(C)SCS1, barrier 42 ± 1 kcal/mol   reaction energy -9 ± 1 kcal/mol  (addition)

O=C/C(=C\CO)CS
* O/C=C/C(=C\O)CS, barrier 33 ± 1 kcal/mol   reaction energy 3 ± 1 kcal/mol  ([1,5] hydrogen shift)
* OC1OCC=C1CS, barrier 38 ± 1 kcal/mol   reaction energy -6 ± 1 kcal/mol
* OC/C=C1/CSC1O, barrier 43 ± 1 kcal/mol   reaction energy 7 ± 1 kcal/mol
* OC1CC(CS)=CO1, barrier 58 ± 1 kcal/mol   reaction energy -10 ± 1 kcal/mol
* O=C[C@@H](CS)[C@H]1CO1, barrier 68 ± 1 kcal/mol   reaction energy 13 ± 1 kcal/mol

CC(O)=C=CF.C[C@@]12CS[C@@H]1N2
* C/C(O)=C1/C[C@@]2(C)N[C@H]2S[C@@H]1F, barrier 60 ± 2 kcal/mol   reaction energy -60 ± 1 kcal/mol
* C/C(O)=C\[C@@H](F)[C@@H]1S[C@@H]2N[C@@]21C, barrier 91 ± 1 kcal/mol   reaction energy -43 ± 1 kcal/mol  (addition)